Lowest calculated barriers found (electronic energies, gas phase; products apart; closed-shell steps only; from a machine-learned potential)

product, reaction energy, barrier (kcal/mol)

Start: COC(CC=O)Cc1ccc(N)cc1
COC(CC=O)CC1=CCC(=N)C=C1	27 ± 1	84 ± 1


Start: CC(C)CC(C)CC=O
C=CCC(C)C.C=CO	33 ± 1	61 ± 1
C=C(C)CC(C)C.C=O	29 ± 1	73 ± 1


Start: CS(=O)(=O)C(CC=O)COc1ccccc1
C.O=CCC(COc1ccccc1)=S(=O)=O	39 ± 1	95 ± 2


Start: CP(C)C(CC=O)CCCl
C=CC(CC=O)P(C)C.Cl	17 ± 1	59 ± 1
CP(C)[C@H]1C[C@H](O)[C@@H](Cl)C1	-10 ± 1	80 ± 1


Start: O=CCCCc1ccc(Cl)cc1
ClC1=CCC2(C=C1)CCC=CO2	27 ± 1	65 ± 1
ClC1=C[C@H]2O[C@@H]3CCCC2=C[C@H]13	53 ± 1	65 ± 1
C=C1C=CC(Cl)=CC1.C=CC=O	54 ± 1	69 ± 1
O=C1CCCC2=CC1C(Cl)=CC2	40 ± 1	82 ± 1
O=C[C@H]1CCC2=CCC(Cl)=C[C@H]21	18 ± 1	85 ± 1


Start: CC(CC=O)[Si](C)(C)C
C[C@H]1C[C@H]1O[Si](C)(C)C	-9 ± 1	55 ± 1
C[C@H]1C[C@H](C)[Si](C)(C)O1	-31 ± 1	62 ± 1
CC(/C=C/O)[Si](C)(C)C	7 ± 1	70 ± 1
C=C(C)[Si](C)(C)C.C=O	28 ± 1	72 ± 1
CC(/C=C\O)[Si](C)(C)C	6 ± 1	74 ± 1
C[Si](C)(C)[C@@H]1C[C@@H](O)C1	14 ± 1	91 ± 1
C.CC(CC=O)=[Si](C)C	48 ± 1	92 ± 1


Start: C#CCC(CC=O)CCC(C)=O
C=C=C.CC(=O)CC/C=C\C=O	22 ± 1	54 ± 1
C#C/C=C/CCC(C)=O.C=CO	30 ± 1	61 ± 1
C#CCC(CC=O)C/C=C(/C)O	8 ± 1	72 ± 1
C=C1CC(CC=O)CC=C(C)O1	-14 ± 1	73 ± 1


Start: O=CCC(Cc1ccc(Cl)cc1)C1CC1
C=C1C=CC(Cl)=CC1.O=C/C=C/C1CC1	51 ± 1	70 ± 1


Start: CS(=O)(=O)CC(F)CC=O
CS1(=O)=CC(F)CC(O)O1	37 ± 1	48 ± 1
CS(=O)(=O)CC(F)/C=C\O	6 ± 1	52 ± 1
CS(=O)(=O)C/C=C/C=O.F	12 ± 1	58 ± 1
C=CO.CS(=O)(=O)/C=C/F	38 ± 1	60 ± 1
CS(=O)(O)=CC(F)CC=O	44 ± 1	62 ± 1
CS(=O)(=O)/C=C/CC=O.F	16 ± 1	62 ± 1
C=S(=O)(O)CC(F)CC=O	49 ± 1	66 ± 1


Start: CC(CC=O)c1ccncc1
CC1=C2C=CN=C[C@H]2[C@@H](O)C1	19 ± 1	70 ± 1
C=C(C)c1ccncc1.C=O	28 ± 1	76 ± 1
C[C@H]1CC(=O)[C@@H]2C=NCC=C21	12 ± 1	77 ± 1
C[C@H]1C[C@@H]2O[C@H]3C=N[C@@H]2C=C13	73 ± 1	82 ± 1
C[C@H]1C[C@H]2O[C@@H]3C=N[C@H]2C=C13	73 ± 1	82 ± 1
C[C@H]1CC(=O)[C@@H]2C=C1CC=N2	60 ± 1	87 ± 1
CC(CC=O)C1=C=CN=CC1	73 ± 1	110 ± 1


Start: C#CC(CC=O)CC=O
C#C[C@H]1C=CO[C@H](O)C1	-3 ± 1	38 ± 1
C=COC=C=CCC=O	18 ± 1	51 ± 1
O=CCC1=C=COCC1	21 ± 1	70 ± 1
O=CCC1C=COC=C1	-22 ± 1	82 ± 1
O=CCC1=C=CC(O)C1	38 ± 2	83 ± 1


Start: O=CCC(S)CF
O[C@H]1C[C@@H](CF)S1	4 ± 1	47 ± 1
O/C=C\C(S)CF	7 ± 1	48 ± 1
C=C(S)CC=O.F	11 ± 1	66 ± 1
O/C=C/C(S)CF	9 ± 1	69 ± 1
C=C(S)CF.C=O	31 ± 1	71 ± 1
O=C/C=C\CF.S	21 ± 1	73 ± 1
CF.O=CCC=S	27 ± 1	91 ± 1